Calculated relative energies of isomers, kcal/mol (gas phase, no zero-point energy; best shapes found; from a machine-learned potential, ±0.5 kcal/mol)

isomer,energy
C=C[C@H]1/C(=C/Cl)[C@@H]1C,0
C=C[C@H]1/C(=C/Cl)[C@H]1C,1
C/C=C/C(C)C#CCl,3

---

isomer,energy
BNC[SiH3],0
[BH3-]/[NH+]=C/[SiH3],32
[BH3-][NH+]1C[SiH2]1,34

---

isomer,energy
CC(=N)/C(Cl)=C/F,0
NC1=C(Cl)C(F)C1,4
C=C(N)/C(Cl)=C/F,5
N=C1CC1(Cl)CF,25
NC1(Cl)C/C1=C/F,25
C/C(N)=C(/Cl)[C]F,35

---

isomer,energy
C[C@]1(N)OC[C@@H](OO)NSO1,0
CC(=N)OSNC(CO)OO,2
CC(=N)OCC(NSO)OO,3